Calculated barriers (electronic energies, gas phase; ±0.6 kcal/mol)

{
 "reactant": "C=CS(=O)(=O)CCN(C)C",
 "reactions_kcal_mol": [
  {
   "product": "C=CS(=O)([O-])=CC[NH+](C)C",
   "barrier": 51.1,
   "type": "[1,3] hydrogen shift"
  },
  {
   "product": "C=CS(=O)(O)=CCN(C)C",
   "barrier": 63.5,
   "type": "[1,3] hydrogen shift"
  },
  {
   "product": "C=C=S(=O)(O)CCN(C)C",
   "barrier": 65.4,
   "type": "[1,3] hydrogen shift"
  },
  {
   "product": "C=CS1(=O)(O)CCN(C)C1",
   "barrier": 78.2
  },
  {
   "product": "CN1CCC=S(=O)(O)CC1",
   "barrier": 79.2
  }
 ]
}


{
 "reactant": "C=C=C(Cl)CC(C)=O",
 "reactions_kcal_mol": [
  {
   "product": "C#C[C@@]1(Cl)C[C@@]1(C)O",
   "barrier": 49.6
  },
  {
   "product": "C=C(C)OCC#CCl",
   "barrier": 56.5,
   "type": "[3,3] sigmatropic shift"
  },
  {
   "product": "C=C=C(Cl)/C=C(\\C)O",
   "barrier": 64.0,
   "type": "[1,3] hydrogen shift"
  },
  {
   "product": "C=C1OC(C)=CC1Cl",
   "barrier": 72.0
  }
 ]
}


{
 "reactant": "CPC(=S)NCO",
 "reactions_kcal_mol": [
  {
   "product": "C=O.CPC(=N)S",
   "barrier": 36.9,
   "type": "loss of formaldehyde"
  },
  {
   "product": "CP/C(S)=N\\CO",
   "barrier": 41.5,
   "type": "[1,3] hydrogen shift"
  },
  {
   "product": "C/P=C(/S)NCO",
   "barrier": 44.1,
   "type": "[1,3] hydrogen shift"
  },
  {
   "product": "C=NC(=S)PC.O",
   "barrier": 57.5,
   "type": "loss of water"
  },
  {
   "product": "C=O.CPC(N)=S",
   "barrier": 60.3,
   "type": "loss of formaldehyde"
  },
  {
   "product": "CPC(=N)SCO",
   "barrier": 61.4,
   "type": "[1,3] shift of a group"
  },
  {
   "product": "CPC1(S)NCO1",
   "barrier": 70.0
  }
 ]
}